Calculated reaction energies (electronic energies, gas phase; relative to separate molecules; ±0.8 kcal/mol)

# BrCC#CCBr.CO/N=C(/C)Br

| product | reaction energy (kcal/mol) |
|---|---|
| CONC(C)(Br)C(=C=CBr)CBr | -12 |
| CON(C(=C=CBr)CBr)C(C)Br | -11 |

* * *

# C=CO/N=C\Cl.CC1(Cl)C=C1N

| product | reaction energy (kcal/mol) |
|---|---|
| C[C@@]1(Cl)[C-]2[NH2+][C@H](O/N=C\Cl)C[C@H]21 | 8 |
| C[C@@H](O/N=C\Cl)[C@H]1C(=N)[C@]1(C)Cl | -32 |
| C[C@@H](O/N=C\Cl)[C@@H]1C(=N)[C@@]1(C)Cl | -32 |